Isomers, calculated energies in kcal/mol (gas phase, no zero-point energy; best shapes found; from a machine-learned potential, ±0.6 kcal/mol)

N/C=C1/COCC1CCl  0.0
C/C(CCl)=C(\C=N)CO  3.6
C=C(CCl)/C(=C\N)CO  5.1
CC1(CCl)OC/C1=C/N  14.3